Calculated reaction energies (gas phase, no zero-point energy; reactants and products apart; closed-shell steps only; machine-learned potential, ±0.6 kcal/mol)

# CN1CCC(C)(O)O1
1. CC(=O)CCN(C)O; ΔE 6 kcal/mol
2. C=NCCC(C)(O)O; ΔE -27 kcal/mol
3. C=C1CCN(C)O1.O; ΔE 21 kcal/mol  (loss of water)
4. C=C(O)CCN(C)O; ΔE 14 kcal/mol
5. CCN(C)OC(C)=O; ΔE -3 kcal/mol

# C1=CCC=C1.OCBr
1. BrC1C=CCC1.C=O; ΔE -2 kcal/mol
2. O[C@H](Br)[C@@H]1C=CCC1; ΔE -25 kcal/mol  (addition)
3. BrCOC1CC=CC1; ΔE -13 kcal/mol  (addition)
4. O[C@H](Br)[C@H]1C=CCC1; ΔE -23 kcal/mol  (addition)

# C=COC.NCCBr
1. COC(C)NCCBr; ΔE -19 kcal/mol  (addition)
2. COCCNCCBr; ΔE -14 kcal/mol  (addition)

# C[C@]1(O)N2CON1[C@@H](N)C2
1. CC(=O)N1CONC(N)C1; ΔE -16 kcal/mol
2. C[C@@]1(O)N[C@]2(N)CN1CO2; ΔE -38 kcal/mol
3. CC1(O)NOCN1CC=N; ΔE 9 kcal/mol
4. CN1CON(C=N)C1(C)O; ΔE 8 kcal/mol

# CCOC[C@H]1C[C@@H]1C
1. C=C(C)CCOCC; ΔE -6 kcal/mol
2. CCO/C=C/C(C)C; ΔE -10 kcal/mol
3. C=CCCCOCC; ΔE -5 kcal/mol
4. C=CC(C)COCC; ΔE -5 kcal/mol
5. C=C1CC1C.CCO; ΔE 27 kcal/mol  (loss of ethanol)

# CC(=O)N(C#[O+])C[Si](C)(C)C
1. CC1=[N+](C=O)CC[Si](C)(C)O1; ΔE -54 kcal/mol
2. C=C(O)N(C#[O+])C[Si](C)(C)C; ΔE 15 kcal/mol  ([1,3] hydrogen shift)

# C/C(N[SiH3])=C(\C)C(=O)Cl
1. CC(=C=O)/C(C)=N/[SiH3].Cl; ΔE 32 kcal/mol  (loss of hydrogen chloride)
2. CC(=N)/C(C)=C(/Cl)O[SiH3]; ΔE 15 kcal/mol  ([1,5] shift of a group)
3. CC1=C(Cl)O[SiH2]NC1C; ΔE -18 kcal/mol

# OC(O)(Cl)C1=CNC1
1. Cl.O=C(O)C1=CNC1; ΔE -10 kcal/mol  (loss of hydrogen chloride)
2. C=C(C=N)C(O)(O)Cl; ΔE -25 kcal/mol  (ring opening)

# CON=C=C(C)O
1. C=O.CC(O)C#N; ΔE -45 kcal/mol  (loss of formaldehyde)

# CN1C(S)C1(C)C
1. CNC(C)(C)C=S; ΔE -10 kcal/mol
2. C[C-](C)/[N+](C)=C\S; ΔE 22 kcal/mol  (ring opening)
3. C/N=C/C(C)(C)S; ΔE -18 kcal/mol
4. CC(C)N(C)C=S; ΔE -26 kcal/mol

# BrCc1ccncc1.C=CC=C
1. C=C[C@H]1C[C@@H]2C=C(CBr)[C@H]1C=N2; ΔE -5 kcal/mol  ([4+2] cycloaddition)
2. C=C[C@H]1C[C@H]2C=N[C@@H]1C=C2CBr; ΔE -4 kcal/mol  ([4+2] cycloaddition)
3. C=CC1CN2C=CC1(CBr)C=C2; ΔE 16 kcal/mol  ([4+2] cycloaddition)
4. C/C=C/CN1C=CC(=CBr)C=C1; ΔE 0 kcal/mol  (addition)
5. C/C=C\Cc1cc(CBr)ccn1; ΔE -25 kcal/mol  (addition)
6. C=C/C=C/C1C=C(CBr)CC=N1; ΔE 6 kcal/mol  (addition)
7. C/C=C\CC(Br)c1ccncc1; ΔE -24 kcal/mol  (addition)

# C=NCCC(C)(C)CO
1. C=NCCC(C)C.C=O; ΔE 19 kcal/mol  (loss of formaldehyde)